Ring closure (ring of 6), calculated (gas phase, no zero-point energy; closed-shell steps only)

reaction energy, barrier in kcal/mol
NC(=O)/N=[S+]/C/C(N)=C(/O)[S-]>>NC(=O)N1SCC(N)=C(O)S1  -11.6 ± 0.8  3.8 ± 0.8
O=C=C=C1N=CCCC1=C=O>>O=c1oc#cc2c1CCC=N2  +33.8 ± 0.8  35.7 ± 0.8
C#C/C=N\C1=C(O)COCS1>>OC12C=C=CN=C1SCOC2  +14.5 ± 0.8  37.9 ± 0.8
C/C=C(/C#CC(C)=N)OC=O>>CC1=C=C=C(OC=O)C(C)N1  +42.3 ± 0.8  96.2 ± 2.2